Isomers by computed energy, kJ/mol (electronic energies, gas phase; best shapes found; machine-learned potential, ±2 kJ/mol)

C=CC(C)=C(C)C  0
C=C(C)/C(C)=C\C  2
CC1=C(C)C(C)C1  18
CC1=CCC1(C)C  26

C=CCSC(O)=S  0
OCC1CSC1=S  9
S=C1OCC1CS  40
OCC1=C(S)SC1  72
OCC(=C=S)CS  83
S[C@]12OC[C@H]1CS2  101